Calculated reactions (gas phase, no zero-point energy; relative to separate molecules; closed-shell steps only)

reaction, barrier (kJ/mol)
C#CO/C(C)=C(\C)Cl>>C=C=C(C)Cl.C=C=O,187 ± 2
C#CO/C(C)=C(\C)Cl>>C/C(Cl)=C(/C)C=C=O,234 ± 9
C#CO/C(C)=C(\C)Cl>>C#COC(C)=C=C.Cl,324 ± 2
C=CCCCl.O=CO>>CC(CCCl)OC=O,137 ± 3
C=CCCCl.O=CO>>O=COCCCCCl,162 ± 2
C=CCCCl.O=CO>>OC(O)C/C=C\CCl,174 ± 2
C=CCCCl.O=CO>>OC(O)C/C=C/CCl,179 ± 2
C=CCCCl.O=CO>>OCOC/C=C\CCl,241 ± 2
C=CCCCl.O=CO>>OC(O)C[C@@H]1C[C@@H]1Cl,284 ± 2
CC#CCCl.CO>>C/C=C(\CCl)OC,202 ± 2
C=CN(C)C.ClCCCl>>CN(C)C(Cl)CCCCl,159 ± 3
C=CN(C)C.ClCCCl>>CN(C)CCC(Cl)CCl,388 ± 3
C#CCCCl.C=C/C=C/OC>>COC1C=CCC(CCCl)=C1,110 ± 3
BCCC=O>>CCC1=[O+][BH2-]1,233 ± 3
BCCC=O>>BC(C)C=O,262 ± 2
BCCC=O>>B=C.C=CO,315 ± 2
C=CC(=C)OC.O=C(O)CCl>>C=C(CCO/C(O)=C\Cl)OC,210 ± 3
C=CC(=C)OC.O=C(O)CCl>>C=CC(CO/C(O)=C/Cl)OC,249 ± 3
C=P.N#CCCCl>>CPN=C=CCCl,111 ± 2
C=P.N#CCCCl>>PCN=C=CCCl,154 ± 2
C=P.N#CCCCl>>C=PC(=N)CCCl,165 ± 2
C=P.N#CCCCl>>ClCCC12C[PH]1=N2,197 ± 2
COC/C=C1\CC=N1>>C=CN=C=CCOC,167 ± 2
COC/C=C1\CC=N1>>C=CC1CC=N1.C=O,212 ± 2
COC/C=C1\CC=N1>>C=CC1=NC=C1.CO,307 ± 2
COC/C=C1\CC=N1>>C=CC1=NC(OC)C1,324 ± 2
COC/C=C1\CC=N1>>C=C=C1CC=N1.CO,326 ± 2
COC/C=C1\CC=N1>>COCCC1=CC=N1,352 ± 2
COC/C=C1\CC=N1>>COCC#CCC=N,397 ± 3
CCNC1CN1O>>C=NC(O)NCC,150 ± 2
CCNC1CN1O>>CC/N=C/CNO,167 ± 2
CCNC1CN1O>>CCN/C(C)=N\O,227 ± 2
CCNC1CN1O>>CCNC1C=N1.O,271 ± 2
CCNC1CN1O>>CCNCCN=O,317 ± 2
C[SiH2]/C=C(\N)C(C)N>>C[SiH2]CC(=N)C(C)N,254 ± 2
C[SiH2]/C=C(\N)C(C)N>>C[SiH2]C[C@@]1(N)N[C@H]1C,285 ± 2
C[SiH2]/C=C(\N)C(C)N>>C.CC(N)C(=N)C=[SiH2],324 ± 2
C[SiH2]/C=C(\N)C(C)N>>C=C/C(N)=C/[SiH2]C.N,326 ± 2
C[SiH2]/C=C(\N)C(C)N>>CC=N.C[SiH2]/C=C\N,401 ± 2
C=CCC1=NC1.C[C@@]1(O)C[C@H]1P>>C=CC/C(=N/C)O[C@]1(C)C[C@H]1P,254 ± 4